Calculated start, saddle point and product (gas phase, electronic energies; machine-learned potential, ±2 kJ/mol)

C=CC1=CC1O → CC=C=CC=O

Reactant (Å):
C 2.31 -0.17 0.21
C 1.10 0.22 0.62
C -0.12 -0.19 -0.02
C -0.75 -0.78 -1.01
C -1.60 -0.11 -0.02
O -2.24 1.09 -0.43
H 3.21 0.15 0.72
H 2.43 -0.82 -0.65
H 1.01 0.87 1.48
H -0.72 -1.31 -1.94
H -2.21 -0.68 0.69
H -2.60 1.51 0.35

Transition state (Å), 125 kJ/mol above it:
C 1.24 0.97 0.12
C 0.92 -0.26 0.69
C 0.20 -1.18 -0.02
C -0.85 -1.46 -0.74
C -1.45 -0.26 -0.13
O -1.22 0.93 -0.60
H 1.76 1.70 0.72
H 1.44 1.01 -0.95
H 1.06 -0.42 1.76
H -1.13 -2.18 -1.48
H -1.93 -0.35 0.84
H -0.21 1.27 -0.18

Product (Å), at -126 kJ/mol:
C 1.92 0.69 0.52
C 0.99 -0.48 0.52
C -0.08 -0.56 -0.21
C -1.19 -0.61 -0.93
C -2.45 -0.10 -0.37
O -3.50 -0.11 -0.98
H 1.99 1.12 1.52
H 2.92 0.38 0.23
H 1.23 -1.32 1.17
H -1.20 -1.01 -1.93
H -2.39 0.30 0.65
H 1.58 1.46 -0.16

Bond lengths, start to saddle to product (Å; atoms in order): C3–C5 1.48, 1.90, 2.42; O6–H12 0.96, 1.15, 5.38; C1–H12 5.20, 1.51, 1.09


N=C1CN1C(N)(F)SN=C=O → F.N=C1CN1C(=N)SN=C=O (loss of hydrogen fluoride)

Reactant (Å):
N 1.25 -0.70 -2.49
C 0.28 -0.31 -1.79
C -1.06 -0.33 -1.22
N 0.07 0.53 -0.72
C 0.73 0.25 0.52
N 2.08 0.61 0.41
F 0.55 -1.09 0.85
S 0.07 1.25 1.88
N -1.44 0.51 1.99
C -2.44 0.84 2.58
O -3.46 1.06 3.11
H 0.94 -1.37 -3.20
H -1.88 0.23 -1.65
H -1.32 -1.20 -0.63
H 2.46 0.35 -0.49
H 2.62 0.20 1.16

Transition state (Å), 146 kJ/mol above it:
N 1.03 -0.53 -2.64
C 0.21 -0.41 -1.71
C -0.98 -0.66 -0.90
N -0.01 0.46 -0.63
C 0.75 0.54 0.47
N 2.08 0.53 0.42
F 1.12 -1.70 0.38
S 0.03 0.94 1.99
N -1.50 1.38 1.47
C -2.52 1.46 2.13
O -3.55 1.60 2.66
H 0.76 -1.31 -3.24
H -1.95 -0.33 -1.23
H -0.87 -1.48 -0.19
H 2.31 -0.42 0.04
H 2.55 0.74 1.28

Product (Å), at 16 kJ/mol:
N 0.73 -0.90 -2.42
C -0.10 -0.56 -1.54
C -1.29 -0.66 -0.69
N -0.24 0.41 -0.56
C 0.60 0.49 0.54
N 1.86 0.29 0.46
F 3.64 -1.27 -0.88
S -0.15 0.91 2.08
N -1.68 1.38 1.56
C -2.57 1.92 2.19
O -3.49 2.43 2.69
H 0.40 -1.71 -2.93
H -2.25 -0.29 -1.01
H -1.29 -1.43 0.07
H 2.95 -0.69 -0.60
H 2.34 0.50 1.33

Bond lengths, start to saddle to product (Å; atoms in order): C5–F7 1.40, 2.28, 3.78; N6–H15 1.01, 1.04, 1.81; F7–H15 2.74, 1.79, 0.94